Calculated reactions, lowest barriers found (gas phase, no zero-point energy; reactants and products apart; closed-shell steps only)

{"reactant": "ClC/C=C\\Oc1ccccc1", "reactions_ev": [{"product": "Cl/C=C\\[C@@H]1O[C@@]12C=CC=CC2", "barrier": 2.87, "reaction_energy": 1.58, "error": 0.03}, {"product": "O=C/C=C/Cl.c1ccccc1", "barrier": 3.01, "reaction_energy": 0.34, "error": 0.03}, {"product": "ClC/C=C1\\OC12C=CCC=C2", "barrier": 4.43, "reaction_energy": 1.73, "error": 0.04}]}

{"reactant": "F.F/C=C\\CCl", "reactions_ev": [{"product": "Cl.F/C=C\\CF", "barrier": 1.98, "reaction_energy": 0.28, "error": 0.02}, {"product": "FC(F)CCCl", "barrier": 2.0, "reaction_energy": -0.99, "error": 0.02, "type": "addition"}, {"product": "FCC(F)CCl", "barrier": 2.34, "reaction_energy": -0.58, "error": 0.02, "type": "addition"}]}

{"reactant": "C=C(O)[C@@H](CO)[C@H](F)OCC", "reactions_ev": [{"product": "C=O.CCOC(F)/C=C(\\C)O", "barrier": 1.93, "reaction_energy": 0.86, "error": 0.03, "type": "loss of formaldehyde"}, {"product": "C=C(O)/C(=C\\OCC)CO.F", "barrier": 2.41, "reaction_energy": 0.74, "error": 0.03, "type": "loss of hydrogen fluoride"}, {"product": "CCO[C@@H](F)[C@H](CO)C(C)=O", "barrier": 2.61, "reaction_energy": -0.42, "error": 0.03, "type": "[1,3] hydrogen shift"}, {"product": "CCO[C@@H](F)[C@@H]1COC[C@@H]1O", "barrier": 3.79, "reaction_energy": -0.14, "error": 0.03}, {"product": "C=C(O)CC(F)OCC.C=O", "barrier": 4.18, "reaction_energy": 0.84, "error": 0.03, "type": "loss of formaldehyde"}]}

{"reactant": "C#C/C=C/CCl.C=CO", "reactions_ev": [{"product": "C#CCC(CCl)CC=O", "barrier": 1.19, "reaction_energy": -1.37, "error": 0.03, "type": "addition"}, {"product": "O=CC/C=C/C=C/CCl", "barrier": 1.23, "reaction_energy": -2.03, "error": 0.03, "type": "addition"}, {"product": "O[C@@H]1CC=C=C[C@@H]1CCl", "barrier": 1.26, "reaction_energy": -0.68, "error": 0.03, "type": "[4+2] cycloaddition"}, {"product": "O[C@@H]1CC=C=C[C@H]1CCl", "barrier": 1.29, "reaction_energy": -0.63, "error": 0.03, "type": "[4+2] cycloaddition"}, {"product": "C#CC(CC=O)CCCl", "barrier": 1.34, "reaction_energy": -1.25, "error": 0.03, "type": "addition"}, {"product": "C#CCC(CCl)OC=C", "barrier": 2.26, "reaction_energy": -0.65, "error": 0.03, "type": "addition"}]}